Loss of water: 9 computed examples (electronic energies, gas phase; closed-shell steps only; machine-learned potential)

barrier in kJ/mol
C/C(F)=C(/C)N(C)O → C=C(F)/C(C)=N/C.O: 176 ± 2
CC[C@H](SC)[C@](C)(O)SC → C=C(SC)C(CC)SC.O: 279 ± 3
C/C(F)=C1\CCCC1O → C/C(F)=C1/C=CCC1.O: 282 ± 3
C/N=C/[C@](O)(CS)[C@H](C)F → C/N=C/C(=C/S)C(C)F.O: 284 ± 3
CCSC(=N)CCO → C=CC(=N)SCC.O: 295 ± 2
CCC(O)C1=NC=CC1 → C/C=C/C1=NC=CC1.O: 302 ± 3
C=C(C(O)=S)C(C)O → C=CC(=C)C(O)=S.O: 318 ± 3
O=C(O)CC1CO1 → O.O=C=CC1CO1: 327 ± 1
C/N=C/[C@](O)(CS)[C@H](C)F → CN=C=C(CS)C(C)F.O: 363 ± 3